[R][CH+]C(C)C: calculated barriers against R (gas phase, electronic energies; lowest routes found)

R = chloro: CC(C)[CH+]Cl → C[CH+]CCCl

barrier, reaction energy (kcal/mol)
R = chloro, 16.3 ± 0.3, +1.8 ± 0.3
R = fluoro, 18.0 ± 0.3, +1.7 ± 0.3
R = 4-pyridyl, 18.1 ± 0.7, +9.2 ± 0.7
R = 4-methylphenyl, 31.7 ± 0.5, +22.5 ± 0.5
R = 4-fluorophenyl, 31.9 ± 0.8, +20.9 ± 0.8